Easiest reactions found, calculated (electronic energies, gas phase; products apart; machine-learned potential)

From CC(=C=CO)C=C=N

| product | barrier (kcal/mol) | reaction energy (kcal/mol) |
|---|---|---|
| CC1=CC(=N)/C1=C/O | 25 ± 1 | -16 ± 1 |
| CC(=C/C#N)/C=C/O | 33 ± 1 | -45 ± 1 |
| CC1=C(CO)C1C#N | 43 ± 1 | -7 ± 1 |
| C/C(C#CO)=C/C=N | 48 ± 1 | -1 ± 1 |

From C=C=NC(=C=O)OC

| product | barrier (kcal/mol) | reaction energy (kcal/mol) |
|---|---|---|
| C=C1N=C(OC)C1=O | 19 ± 1 | -28 ± 1 |
| COC1=C([O-])CC#[N+]1 | 27 ± 1 | 8 ± 2 |
| COC#COCC#N | 42 ± 1 | 16 ± 1 |
| C#C/N=C(\C=O)OC | 42 ± 1 | -10 ± 1 |
| C=CN=C=C=O.C=O | 57 ± 1 | 17 ± 1 |